Easiest computed reactions found for COCOCN, by partner (electronic energies, gas phase; relative to separate molecules; products apart, ions in contact; closed-shell steps only; ±2 kJ/mol)

| partner | products | barrier (kJ/mol) | reaction energy (kJ/mol) |
|---|---|---|---|
| hydrogen chloride | C=[NH2+].COCO.[Cl-] | 34 | 10 |
| silane | CN.COCO[SiH3] | 223 | -130 |
| hydroxyborane | C.NCOCOBO | 256 | -222 |
| dimethylborane | C[BH2-][O+](C)C(C)OCN | 277 | -18 |
| methanethiol | CNCOCOC.S | 329 | 25 |
| hydroxylamine | CNO.NCOCO | 370 | -25 |